Computed reactions, easiest found (gas phase, electronic energies; machine-learned potential, ±2 kJ/mol)

reaction, barrier, reaction energy (kJ/mol)
CC1(CBr)C=C(O)N1>>C/C(=C/C(=N)O)CBr,110,-102
CC1(CBr)C=C(O)N1>>CC1(Br)C=C(O)NC1,206,-105
CC1(CBr)C=C(O)N1>>CC(N)(C=C=O)CBr,217,-59
CC1(CBr)C=C(O)N1>>CC1(CBr)CC(=O)N1,241,-130
CC1(CBr)C=C(O)N1>>CC1(CBr)CC(O)=N1,313,-71
NC1CBS1>>[NH2+]=CCB[S-],66,34
NC1CBS1>>[NH2+]=C1C[BH2-]S1,204,42